[R]C=CCO ([1,3] shift of a group): calculated barriers against R (electronic energies, gas phase; closed-shell steps only; lowest routes found; machine-learned potential)

R = carbamoyl: NC(=O)/C=C/CO → C=CC(O)C(N)=O

| R | barrier (kcal/mol) | reaction energy (kcal/mol) |
|---|---|---|
| ethyl | 66.7 ± 0.3 | -1.4 ± 0.2 |
| isopropyl | 66.7 ± 0.4 | -1.3 ± 0.3 |
| tert-butyl | 66.7 ± 0.4 | -0.9 ± 0.3 |
| cyclopropyl | 66.9 ± 0.4 | -0.9 ± 0.3 |
| methoxymethyl | 69.1 ± 0.4 | -3.5 ± 0.3 |
| carbamoyl | 70.7 ± 0.5 | -1.6 ± 0.5 |
| methoxycarbonyl | 71.6 ± 0.5 | 0.4 ± 0.3 |